Calculated reactions, lowest barriers found (gas phase, no zero-point energy; products apart; closed-shell steps only; machine-learned potential)

Cn1cc(O)cc1N

| product | barrier (kcal/mol) | reaction energy (kcal/mol) | kind |
|---|---|---|---|
| CC1(N)C=C(O)C=N1 | 55.6 ± 0.6 | 2.8 ± 0.6 | [1,5] shift of a group |
| CN1CC(=O)C=C1N | 59.7 ± 0.6 | -8.8 ± 0.6 | [1,3] hydrogen shift |
| C[NH+]1C=C(O)C=C1[NH-] | 69.9 ± 0.6 | 37.9 ± 0.6 | [1,3] hydrogen shift |
| CN1C=C([O-])CC1=[NH2+] | 70.7 ± 0.6 | 19.7 ± 0.6 | [1,3] hydrogen shift |
| CN1CC(O)=CC1=N | 88.7 ± 0.6 | -0.6 ± 0.6 | [1,5] hydrogen shift |

COC1(C=O)ONB(C)P1

| product | barrier (kcal/mol) | reaction energy (kcal/mol) | kind |
|---|---|---|---|
| CB1NOC(C=O)=P1.CO | 42.5 ± 0.7 | 0.5 ± 0.7 | loss of methanol |
| CO[C@@]12ONB(C)P1[C@H]2O | 47.7 ± 2.1 | 9.1 ± 0.7 |  |
| C=O.COC1=PB(C)NO1 | 55.9 ± 0.7 | 7.3 ± 0.7 | loss of formaldehyde |
| C=O.CB1NO/C(=C/O)P1 | 57.4 ± 0.7 | 19.5 ± 0.7 | loss of formaldehyde |
| CO/C(C=O)=P\B(C)NO | 57.5 ± 0.7 | 10.6 ± 0.7 |  |
| CO/C(C=O)=P/B(C)NO | 59.4 ± 0.7 | 5.4 ± 0.7 |  |
| COC1=PB(C)NO1.[C-]#[O+].[H][H] | 59.5 ± 0.7 | 12.5 ± 0.7 |  |
| COC(=C=O)ONB(C)P | 60.4 ± 0.7 | 34.5 ± 0.7 |  |

CC(=C=O)C(C)(S)C(C)C

| product | barrier (kcal/mol) | reaction energy (kcal/mol) | kind |
|---|---|---|---|
| CC(C)[C@@]1(C)SC(=O)[C@H]1C | 41.1 ± 0.8 | -20.0 ± 0.7 |  |
| CC(C)[C@@](C)([S-])[C@H](C)C#[O+] | 42.2 ± 0.7 | 38.7 ± 2.1 | [1,3] hydrogen shift |
| CC1(C)[C@@](C)(S)[C@]1(C)C=O | 54.7 ± 2.1 | 4.3 ± 0.7 |  |
| CC1=C(O)SC1(C)C(C)C | 63.2 ± 0.8 | -0.8 ± 0.7 |  |
| CC(=S)C(C)=C=O.CCC | 80.4 ± 0.7 | 8.7 ± 0.7 |  |

CC1=NCOC(=N)C1(C)F

| product | barrier (kcal/mol) | reaction energy (kcal/mol) | kind |
|---|---|---|---|
| C=N[C@@]1(C)NC(=O)[C@@]1(C)F | 52.6 ± 0.7 | 4.8 ± 0.7 | [3,3] sigmatropic shift |
| C=N/C(C)=C(/C)F.N=C=O | 52.6 ± 0.7 | 15.8 ± 0.7 | retro-[4+2] cycloaddition |
| C=C1C(=N)OCN=C1C.F | 56.3 ± 0.7 | 8.2 ± 0.7 | loss of hydrogen fluoride |
| Cc1ncoc(=N)c1C.F | 60.0 ± 0.7 | -5.2 ± 0.7 | loss of hydrogen fluoride |
| C/C(=N/CO)C(C)(F)C#N | 63.3 ± 0.7 | 12.4 ± 0.7 |  |
| C=C1NCOC(=N)C1(C)F | 69.1 ± 0.7 | 5.2 ± 0.7 | [1,3] hydrogen shift |
| C=NC(=C)C(C)(F)C(N)=O | 71.9 ± 0.7 | -1.1 ± 0.7 |  |
| C/C(=N/COC#N)C(C)F | 108.2 ± 0.7 | 21.8 ± 0.7 |  |

C#C/C(=C\Cl)C(C)=S

| product | barrier (kcal/mol) | reaction energy (kcal/mol) | kind |
|---|---|---|---|
| C[C@@]12SC=C=C1[C@@H]2Cl | 49.2 ± 0.6 | 45.0 ± 0.6 |  |
| C#C/C(CCl)=C1/CS1 | 63.4 ± 2.1 | 9.9 ± 0.6 |  |

S=C=C1CCOC1

| product | barrier (kcal/mol) | reaction energy (kcal/mol) | kind |
|---|---|---|---|
| S=CC1=COCC1 | 59.5 ± 0.5 | -14.3 ± 0.5 | [1,3] hydrogen shift |
| C=C(C=S)CC=O | 68.6 ± 2.1 | -8.4 ± 0.5 |  |
| S=CC1=CCOC1 | 72.8 ± 0.5 | -6.4 ± 0.5 | [1,3] hydrogen shift |
| C=CC(=C=S)CO | 82.5 ± 0.5 | 5.0 ± 0.5 |  |
| C=COCC#CS | 88.9 ± 0.6 | 28.8 ± 0.5 |  |
| SC1=C2COCC12 | 89.7 ± 0.5 | 41.8 ± 0.5 |  |

CC(C)C(Cl)(Cl)C(C)Cl

| product | barrier (kcal/mol) | reaction energy (kcal/mol) | kind |
|---|---|---|---|
| C/C(Cl)=C(\Cl)C(C)C.Cl | 54.9 ± 0.6 | 15.0 ± 0.6 | loss of hydrogen chloride |
| C/C(Cl)=C(/Cl)C(C)C.Cl | 56.0 ± 0.6 | 16.6 ± 0.6 | loss of hydrogen chloride |
| CC(C)=C(Cl)C(C)Cl.Cl | 58.1 ± 0.6 | 15.0 ± 0.6 | loss of hydrogen chloride |
| C=CC(Cl)(Cl)C(C)C.Cl | 59.3 ± 0.6 | 20.7 ± 0.6 | loss of hydrogen chloride |

COC(=O)[O-]

| product | barrier (kcal/mol) | reaction energy (kcal/mol) | kind |
|---|---|---|---|
| O=C([O-])CO | 65.9 ± 0.2 | -3.0 ± 0.2 |  |
| [CH2-][OH+]C(=O)[O-] | 80.5 ± 0.2 | 65.0 ± 0.2 | [1,2] hydrogen shift |